Calculated reaction energies (gas phase, no zero-point energy; products apart; closed-shell steps only; from a machine-learned potential)

Reactions of C=C(SC)C(=N)CNO

| product | reaction energy (kcal/mol) |
|---|---|
| C/[S+]=C(/C)C(=N)C[N-]O | 36.4 ± 2.1 |
| C=C(SC)C(=[NH2+])CN[O-] | 31.3 ± 2.1 |
| C=C(SC)C(=N)C=N.O | -23.7 ± 0.6 |
| CSC1CONCC1=N | -8.6 ± 0.6 |


Reactions of C=C/C(N)=C/C#N

| product | reaction energy (kcal/mol) |
|---|---|
| C=CC(=N)C=C=N | 29.1 ± 0.5 |
| N#CC1CCC1=N | 11.1 ± 0.5 |